Computed reactant, transition state and product (gas phase, electronic energies; machine-learned potential, ±1.5 kJ/mol)

C=C/C=N\[SiH3] → C/C=C\N=[SiH2] ([1,5] hydrogen shift)

Start (Å)
C 0.07 0.74 1.49
C -1.02 0.11 1.07
C -1.36 -0.11 -0.35
N -0.57 -0.31 -1.32
Si 1.14 -0.54 -1.38
H 0.79 1.16 0.78
H 0.28 0.89 2.54
H -1.75 -0.24 1.80
H -2.44 -0.08 -0.56
H 1.79 0.76 -1.62
H 1.72 -1.14 -0.15
H 1.42 -1.43 -2.51

Saddle point (Å), 124 kJ/mol above the start
C 0.06 -0.59 -1.16
C 1.26 -0.52 -0.42
C 1.29 0.31 0.72
N 0.21 0.84 1.26
Si -1.36 0.61 0.75
H -0.06 -1.43 -1.84
H -0.34 0.33 -1.56
H 2.01 -1.29 -0.50
H 2.22 0.37 1.28
H -1.91 1.42 -0.35
H -0.98 -0.74 -0.23
H -2.33 0.56 1.86

Product (Å), +56 kJ/mol from the start
C 0.11 -0.61 -1.33
C 1.25 -0.55 -0.36
C 1.15 0.02 0.86
N 0.02 0.60 1.38
Si -1.51 0.94 1.09
H 0.39 -1.11 -2.25
H -0.25 0.39 -1.58
H 2.20 -0.97 -0.65
H 2.02 0.03 1.50
H -2.34 0.65 -0.10
H -0.74 -1.15 -0.90
H -2.24 1.64 2.14

Bond lengths, start to saddle to product (Å; atoms in order): Si5–H11 1.48, 1.71, 2.98; C1–H11 2.99, 1.41, 1.09


CC#CC(CC)OC → C=O.CC=C=CCC (loss of formaldehyde)

Start (Å)
C 2.88 -2.16 -0.71
C 1.92 -1.12 -0.37
C 1.14 -0.25 -0.07
C 0.16 0.81 0.26
C -0.92 0.90 -0.82
C -1.94 1.98 -0.52
O -0.37 0.66 1.56
C -1.05 -0.56 1.78
H 3.51 -1.85 -1.54
H 2.36 -3.08 -1.01
H 3.52 -2.39 0.13
H 0.69 1.76 0.30
H -0.41 1.10 -1.77
H -1.40 -0.07 -0.94
H -2.46 1.78 0.42
H -2.68 2.05 -1.32
H -1.46 2.96 -0.42
H -1.94 -0.65 1.15
H -1.36 -0.55 2.82
H -0.40 -1.42 1.60

Saddle point (Å), 202 kJ/mol above the start
C 2.15 -2.48 -0.01
C 1.32 -1.26 0.07
C 1.11 -0.09 -0.38
C 0.27 0.97 -0.19
C -0.78 1.32 -1.21
C -1.77 2.36 -0.71
O -0.83 0.35 1.22
C -0.64 -0.83 1.70
H 2.90 -2.36 -0.79
H 1.54 -3.35 -0.24
H 2.66 -2.66 0.93
H 0.67 1.81 0.37
H -0.26 1.71 -2.09
H -1.29 0.41 -1.51
H -2.31 1.99 0.16
H -2.49 2.62 -1.49
H -1.25 3.28 -0.41
H -1.38 -1.60 1.45
H -0.20 -0.92 2.69
H 0.39 -1.36 1.00

Product (Å), +33 kJ/mol from the start
C 2.17 -2.51 -0.14
C 1.12 -1.63 0.47
C 0.84 -0.42 0.07
C 0.57 0.80 -0.34
C -0.44 1.13 -1.40
C -1.42 2.21 -0.94
O -2.33 0.83 2.35
C -1.53 -0.06 2.19
H 2.66 -2.01 -0.97
H 1.73 -3.44 -0.51
H 2.93 -2.78 0.59
H 1.11 1.63 0.11
H 0.10 1.49 -2.29
H -0.97 0.23 -1.70
H -2.00 1.87 -0.08
H -2.11 2.47 -1.74
H -0.89 3.11 -0.65
H -1.70 -0.87 1.46
H -0.60 -0.11 2.77
H 0.56 -2.05 1.31

Bond lengths, start to saddle to product (Å; atoms in order): C4–O7 1.42, 1.89, 3.96; C8–H20 1.09, 1.35, 3.01; C2–H20 3.06, 1.32, 1.09